Calculated reactions and barriers (gas phase, electronic energies)

reactant: N=C=C=[C:1]1C(=[S:2])[CH:3]1F
product: N=C=C=[C:1]1/C(=[CH:3]/F)[S:2]1
bonds: broken C1–C3; formed C1–S2
barrier: 10.8 ± 0.6 kcal/mol
reaction energy: -16.9 ± 0.6 kcal/mol

reactant: F[CH:4]1C(=[S:3])[C:2]1=C=C=[NH:1]
product: F/[CH:4]=C(/[C:2]#CC#[N:1])[SH:3]
bonds: broken N1–H5, C2–C4; formed S3–H5
barrier: 29.6 ± 0.6 kcal/mol
reaction energy: -52.5 ± 0.6 kcal/mol

reactant: N=[C:1]=C=[C:2]1C(=[S:3])[CH:4]1F
product: N=[C:1]1C#[C:2]/C(=[CH:4]/F)[S:3]1
bonds: broken C2–C4; formed C1–S3
barrier: 45.7 ± 0.6 kcal/mol
reaction energy: -0.8 ± 0.6 kcal/mol

reactant: N=C=C=[C:1]1[C:2](=S)[CH:3]1F
product: N=C=C=[C:1]=[C:3](F)[CH:2]=S
bonds: broken C1–C2, C3–H4; formed C2–H4
barrier: 54.8 ± 2.1 kcal/mol
reaction energy: -23.7 ± 0.6 kcal/mol

reactant: FC1C(=S)C1=[C:2]=C=[NH:1]
product: FC1C(=S)/C1=[CH:2]\C#[N:1]
bonds: broken N1–H3; formed C2–H3
barrier: 69.6 ± 0.6 kcal/mol
reaction energy: -36.0 ± 0.6 kcal/mol